Computed reactant, transition state and product (gas phase, no zero-point energy; ±0.6 kcal/mol)

COC/C(C)=C(\O)CS → C=C(C)C(=O)CS.CO (loss of methanol)

Start (Å)
C -0.45 0.95 -3.07
O 0.11 0.41 -1.89
C -0.44 1.01 -0.72
C 0.05 0.38 0.55
C -0.26 1.23 1.75
C 0.63 -0.83 0.61
O 0.86 -1.65 -0.45
C 1.11 -1.49 1.86
S -0.05 -2.76 2.47
H -0.27 2.03 -3.11
H 0.03 0.47 -3.91
H -1.53 0.77 -3.11
H -1.54 0.94 -0.77
H -0.19 2.08 -0.72
H 0.33 2.15 1.75
H -1.31 1.52 1.74
H -0.08 0.71 2.68
H 0.60 -1.16 -1.25
H 2.07 -1.96 1.66
H 1.23 -0.79 2.68
H -0.08 -3.46 1.33

Saddle point (Å), 32.3 kcal/mol above the start
C -0.15 0.61 -3.07
O 0.45 0.67 -1.78
C -0.74 0.99 -0.47
C -0.13 0.55 0.73
C 0.23 1.53 1.81
C 0.27 -0.79 0.67
O 0.27 -1.40 -0.46
C 0.77 -1.57 1.85
S -0.40 -2.91 2.24
H -0.31 1.63 -3.42
H 0.52 0.09 -3.75
H -1.10 0.08 -3.04
H -1.48 0.33 -0.92
H -0.94 2.05 -0.59
H 1.10 2.14 1.55
H -0.60 2.21 2.02
H 0.46 1.03 2.75
H 0.48 -0.32 -1.38
H 1.74 -2.00 1.62
H 0.85 -0.97 2.75
H -0.43 -3.39 1.00

Product (Å), 0.9 kcal/mol from the start
C -0.20 -0.37 -3.94
O 0.18 0.59 -2.97
C -0.73 1.63 0.14
C -0.14 0.91 1.11
C -0.20 1.30 2.56
C 0.61 -0.32 0.71
O 0.83 -0.63 -0.45
C 1.09 -1.25 1.80
S -0.30 -2.26 2.38
H -0.57 0.18 -4.80
H 0.64 -0.99 -4.25
H -1.01 -1.02 -3.58
H -0.67 1.34 -0.90
H -1.27 2.53 0.39
H 0.79 1.50 2.96
H -0.80 2.20 2.67
H -0.65 0.51 3.16
H 0.48 0.11 -2.18
H 1.88 -1.89 1.41
H 1.45 -0.72 2.68
H -0.56 -2.82 1.19

Bond lengths, start to saddle to product (Å; atoms in order): O2–C3 1.42, 1.80, 3.40; O7–H18 0.97, 1.44, 1.92; O2–H18 1.77, 1.06, 0.96